Computed reactions, easiest found (electronic energies, gas phase; relative to separate molecules; machine-learned potential, ±0.7 kcal/mol)

{
  "reactant": "C=CN(C)C.O=C/C=C\\Br",
  "reactions_kcal_mol": [
    {
      "product": "C[N+](C)=CCC(Br)/C=C\\[O-]",
      "barrier": 18.9,
      "reaction_energy": -0.5,
      "type": "addition"
    },
    {
      "product": "CN(C)[C@H]1COC=C[C@@H]1Br",
      "barrier": 33.6,
      "reaction_energy": -26.0,
      "type": "[4+2] cycloaddition"
    },
    {
      "product": "CC(OC=C=CBr)N(C)C",
      "barrier": 36.3,
      "reaction_energy": 4.0,
      "type": "addition"
    },
    {
      "product": "C=CN(C)CO/C=C\\CBr",
      "barrier": 44.2,
      "reaction_energy": -12.9,
      "type": "addition"
    }
  ]
}

---

{
  "reactant": "CC(=O)O.Nc1ccc(/C=C/C=O)cc1",
  "reactions_kcal_mol": [
    {
      "product": "CC(=O)OC(CC=O)c1ccc(N)cc1",
      "barrier": 33.7,
      "reaction_energy": -7.3,
      "type": "addition"
    }
  ]
}

---

{
  "reactant": "CC(=O)O.O=C/C=C/c1ccc(Cl)cc1",
  "reactions_kcal_mol": [
    {
      "product": "CC(=O)OC(CC=O)c1ccc(Cl)cc1",
      "barrier": 32.6,
      "reaction_energy": -8.9,
      "type": "addition"
    }
  ]
}